Loss of acetylene, calculated barrier and reaction energy (gas phase, no zero-point energy; products apart; closed-shell steps only; from a machine-learned potential, ±0.6 kcal/mol)

barrier, reaction energy in kcal/mol
C=COC(C)CON | C#C.CC(O)CON | 80.0 | 33.0
C=CSC(=N)O | C#C.NC(O)=S | 64.7 | 24.1
C#CC(C)(F)C(C)(C)CO | C#C.C=C(F)C(C)(C)CO | 100.3 | 25.3
C#CC(N)(C=C)CCCl | C#C.C=CC(=N)CCCl | 71.5 | 16.9
C#CC(N)(C=C)CCCl | C#C.C=C=C(N)CCCl | 66.0 | 34.1
C=CC(C)(N)C(N)=O | C#C.C/C(N)=C(\N)O | 83.5 | 60.8
C=CN/N=C(\F)C(C)(O)F | C#C.C[C@](O)(F)[C@H](F)N=N | 82.4 | 47.1